Computed reactions, easiest found (gas phase, electronic energies; relative to separate molecules; ±4 kJ/mol)

product, barrier, reaction energy (kJ/mol)

O=C(F)C1C[BH-]1[OH+]C12CC1C2=O
O=C(F)[C@H](CBO)[C@]12C[C@H]1C2=O	81	-274

CC1[BH-]2[NH2+]C21C.O[C@H]1N[C@]1(O)F
C[C@@H]1BN[C@@]1(C)[C@H](O)[C@@](N)(O)F	136	-345